Calculated reaction path (electronic energies, gas phase; ±0.6 kcal/mol)

C#CC(=S)C(O)CC#N → C=C=C=S.N#C/C=C/O

14
reactant, positions in Å
C 0.513 2.513 -0.313
C -0.173 1.549 -0.562
C -0.945 0.384 -0.797
S -2.340 0.418 -1.636
C -0.390 -0.957 -0.306
O 0.196 -1.641 -1.395
C 0.716 -0.838 0.733
C 0.240 -0.229 1.972
N -0.159 0.249 2.946
H 1.099 3.373 -0.098
H -1.231 -1.521 0.105
H -0.484 -1.747 -2.068
H 1.092 -1.837 0.946
H 1.534 -0.245 0.327

14
transition state, 52.9 kcal/mol above the reactant
C 0.791 1.846 -0.183
C -0.265 1.646 -0.878
C -1.085 0.608 -1.165
S -2.327 0.175 -2.070
C -0.389 -0.972 -0.150
O -0.042 -1.799 -1.180
C 0.671 -0.656 0.735
C 0.337 -0.436 2.111
N 0.063 -0.215 3.216
H 1.456 2.664 0.027
H -1.374 -1.125 0.279
H -0.792 -1.843 -1.786
H 1.623 -1.132 0.542
H 1.003 0.709 0.354

14
product, +11.7 kcal/mol relative to the reactant
C -0.019 2.582 0.549
C -0.626 1.956 -0.448
C -1.189 1.310 -1.381
S -1.872 0.465 -2.527
C -0.072 -1.652 -0.244
O -0.368 -2.501 -1.239
C 0.932 -1.870 0.615
C 1.183 -0.881 1.607
N 1.375 -0.042 2.385
H 0.023 3.663 0.584
H -0.683 -0.765 -0.162
H -1.035 -2.081 -1.794
H 1.569 -2.738 0.558
H 0.454 2.023 1.350

Changing bonds at start, saddle and product (Å; atoms numbered as listed): C3–C5 1.53, 2.00, 3.36; C7–H14 1.09, 1.46, 3.99; C1–H14 3.01, 1.27, 1.09


CC[C@H](O)[C@H](C)OC → C/C=C/C(C)OC.O (loss of water)

22
reactant, positions in Å
C -1.011 2.356 -1.554
C -0.261 1.088 -1.171
C -0.332 0.810 0.315
O 0.420 1.828 0.971
C 0.201 -0.568 0.709
C 1.625 -0.817 0.244
O -0.721 -1.507 0.181
C -0.559 -2.804 0.707
H -0.922 2.556 -2.621
H -0.615 3.213 -1.014
H -2.072 2.266 -1.319
H -0.671 0.226 -1.696
H 0.788 1.181 -1.455
H -1.379 0.849 0.634
H 0.192 1.826 1.902
H 0.169 -0.628 1.807
H 1.653 -0.929 -0.839
H 2.037 -1.717 0.695
H 2.253 0.025 0.529
H -0.580 -2.786 1.802
H -1.391 -3.401 0.345
H 0.375 -3.266 0.381

22
transition state, 73.4 kcal/mol above the reactant
C -1.031 2.183 -1.837
C -0.107 1.170 -1.202
C -0.345 0.726 0.109
O 1.091 1.939 0.773
C 0.101 -0.605 0.654
C 1.363 -1.161 0.026
O -1.026 -1.440 0.411
C -1.060 -2.578 1.247
H -0.515 2.753 -2.609
H -1.394 2.890 -1.093
H -1.895 1.705 -2.300
H 0.367 0.459 -1.868
H 0.869 1.768 -0.531
H -1.101 1.223 0.704
H 1.864 1.812 1.339
H 0.238 -0.499 1.735
H 1.198 -1.385 -1.026
H 1.663 -2.079 0.526
H 2.176 -0.443 0.113
H -1.046 -2.290 2.301
H -1.988 -3.100 1.031
H -0.223 -3.252 1.051

22
product, +10.5 kcal/mol relative to the reactant
C -0.778 2.300 -1.846
C -0.204 1.040 -1.282
C -0.644 0.453 -0.167
O 1.511 2.736 1.041
C -0.109 -0.804 0.450
C 0.963 -1.502 -0.366
O -1.240 -1.645 0.652
C -1.045 -2.608 1.662
H -0.028 3.092 -1.879
H -1.617 2.650 -1.247
H -1.124 2.143 -2.867
H 0.615 0.588 -1.833
H 0.981 2.127 0.518
H -1.474 0.896 0.373
H 2.417 2.517 0.823
H 0.303 -0.546 1.436
H 0.581 -1.750 -1.355
H 1.281 -2.419 0.124
H 1.842 -0.866 -0.475
H -0.792 -2.132 2.614
H -1.981 -3.148 1.771
H -0.256 -3.321 1.408

Bond lengths, start to saddle to product (Å; atoms in order): C2–H13 1.09, 1.33, 2.41; C3–O4 1.43, 1.99, 3.36; O4–H13 2.54, 1.33, 0.96


C=CCCOP(=O)(O)OP(=O)(O)O → C=CCCO[P+](O)(O)OP(=O)([O-])O ([1,5] hydrogen shift)

23
reactant, positions in Å
C -1.232 0.224 -0.632
O -0.228 -0.663 -0.080
P 1.252 -0.531 -0.523
O 1.711 0.798 -0.936
O 1.459 -1.693 -1.546
O 2.044 -1.005 0.790
P 3.650 -0.939 0.665
O 4.092 -1.705 -0.492
O 4.176 -1.471 2.032
O 3.964 0.593 0.708
C -2.506 0.013 0.154
C -3.627 0.811 -0.437
C -4.244 1.811 0.189
H -0.876 1.249 -0.558
H -1.373 -0.028 -1.683
H 2.405 -1.917 -1.612
H 4.074 -0.851 2.759
H 3.386 1.061 0.074
H -2.345 0.299 1.193
H -2.748 -1.052 0.135
H -3.933 0.547 -1.445
H -3.966 2.099 1.194
H -5.045 2.360 -0.282

23
transition state, 10.2 kcal/mol above the reactant
C -1.206 0.225 -0.624
O -0.244 -0.685 -0.019
P 1.258 -0.615 -0.331
O 1.727 0.808 -0.584
O 1.527 -1.572 -1.520
O 2.027 -1.165 0.901
P 3.704 -0.987 0.695
O 4.026 -1.874 -0.427
O 4.259 -1.503 2.064
O 3.837 0.506 0.586
C -2.515 0.052 0.111
C -3.585 0.884 -0.528
C -4.190 1.907 0.071
H -0.823 1.239 -0.538
H -1.301 -0.040 -1.677
H 2.467 -1.874 -1.473
H 4.320 -0.795 2.713
H 2.734 0.874 -0.097
H -2.384 0.340 1.154
H -2.788 -1.004 0.085
H -3.862 0.623 -1.544
H -3.940 2.191 1.084
H -4.956 2.479 -0.431

23
product, +9.5 kcal/mol relative to the reactant
C -1.215 0.215 -0.641
O -0.239 -0.665 -0.012
P 1.266 -0.582 -0.281
O 1.652 0.891 -0.534
O 1.610 -1.488 -1.478
O 2.027 -1.090 0.955
P 3.735 -0.989 0.720
O 3.963 -1.919 -0.399
O 4.252 -1.573 2.081
O 3.948 0.474 0.606
C -2.528 0.025 0.082
C -3.598 0.850 -0.564
C -4.200 1.880 0.029
H -0.855 1.238 -0.560
H -1.289 -0.065 -1.691
H 2.550 -1.822 -1.347
H 4.413 -0.871 2.717
H 2.589 1.021 -0.175
H -2.408 0.311 1.126
H -2.790 -1.033 0.050
H -3.878 0.582 -1.577
H -3.946 2.169 1.040
H -4.965 2.451 -0.476

Bond lengths, start to saddle to product (Å; atoms in order): O10–H18 0.98, 1.35, 1.66; O4–H18 1.97, 1.12, 1.01